Computed reactions, easiest found (gas phase, no zero-point energy; closed-shell steps only; ±0.6 kcal/mol)

{
  "reactant": "C/N=C1/CC2(CN2)CO1",
  "reactions_kcal_mol": [
    {
      "product": "C/N=C1/C/C(=N\\C)CO1",
      "barrier": 65.9,
      "reaction_energy": -12.4
    },
    {
      "product": "C/N=C(/CC1=NC1)OC",
      "barrier": 104.7,
      "reaction_energy": 26.7
    }
  ]
}